Computed reactions, easiest found (electronic energies, gas phase; reactants and products apart; closed-shell steps only)

Start: C=C/N=C(/Cl)N=O
1. ClC1=NOCC=N1; Ea = 56 ± 2 kJ/mol; reaction energy -96 ± 2 kJ/mol
2. O=NCC1N=C1Cl; Ea = 249 ± 2 kJ/mol; reaction energy 82 ± 2 kJ/mol

Start: CS.NCC(N)=O
1. CSC(N)(O)CN; Ea = 124 ± 2 kJ/mol; reaction energy 3 ± 2 kJ/mol
2. CSC(=O)CN.N; Ea = 134 ± 2 kJ/mol; reaction energy 14 ± 2 kJ/mol
3. NCC(N)(O)CS; Ea = 290 ± 2 kJ/mol; reaction energy -3 ± 2 kJ/mol
4. CN.CSC(N)=O; Ea = 309 ± 2 kJ/mol; reaction energy 0 ± 2 kJ/mol
5. COC(N)(S)CN; Ea = 326 ± 2 kJ/mol; reaction energy 60 ± 2 kJ/mol

Start: Br.Cc1ccc(CC(N)=O)cc1
1. CC1=CCC(Br)(CC(N)=O)C=C1; Ea = 141 ± 4 kJ/mol; reaction energy 50 ± 4 kJ/mol
2. CC1=C[C@@H](Br)[C@H](CC(N)=O)C=C1; Ea = 178 ± 4 kJ/mol; reaction energy 55 ± 4 kJ/mol

Start: C=C(C)N(O)C(C)(C)Cl
1. C/C(CO)=N\C(C)(C)Cl; Ea = 209 ± 3 kJ/mol; reaction energy -158 ± 3 kJ/mol
2. C=C(C)Cl.CC(C)=NO; Ea = 216 ± 3 kJ/mol; reaction energy 27 ± 3 kJ/mol
3. C/C(CO)=N/C(C)(C)Cl; Ea = 222 ± 3 kJ/mol; reaction energy -142 ± 3 kJ/mol

Start: CP(N)CF
1. CP(F)CN; Ea = 248 ± 1 kJ/mol; reaction energy -53 ± 1 kJ/mol
2. C=PCF.N; Ea = 259 ± 1 kJ/mol; reaction energy 144 ± 2 kJ/mol
3. C/P=C\F.N; Ea = 272 ± 2 kJ/mol; reaction energy 130 ± 1 kJ/mol
4. CF.CP=N; Ea = 376 ± 1 kJ/mol; reaction energy 129 ± 1 kJ/mol
5. C.N/P=C\F; Ea = 406 ± 1 kJ/mol; reaction energy 103 ± 1 kJ/mol

Start: C=C1N=C[C@@H](COC)[C@@H](C)S1
1. C=C1[N-]C=C(COC)C(C)[SH+]1; Ea = 260 ± 3 kJ/mol; reaction energy 184 ± 3 kJ/mol
2. C=C=NCC(COC)C(C)=S; Ea = 291 ± 3 kJ/mol; reaction energy 100 ± 3 kJ/mol
3. COCC1=CN2C[C@@H]2S[C@@H]1C; Ea = 295 ± 9 kJ/mol; reaction energy 83 ± 3 kJ/mol
4. C=C/N=C\C(COC)C(C)=S; Ea = 356 ± 3 kJ/mol; reaction energy 82 ± 3 kJ/mol
5. CO[C@@H]1N=C2CC[C@H]1[C@@H](C)S2; Ea = 420 ± 3 kJ/mol; reaction energy 116 ± 3 kJ/mol